Calculated start, saddle point and product (gas phase, electronic energies; from a machine-learned potential, ±3 kJ/mol)

OCCCN1C=NNC1 → C=[NH+][N-]/C=N/CCCO (ring opening)

Start (Å)
O -3.079 1.368 -0.527
C -1.998 0.822 0.216
C -0.722 1.411 -0.343
C 0.513 0.943 0.407
N 0.669 -0.499 0.348
C 1.514 -1.123 1.262
N 2.091 -2.183 0.838
N 1.585 -2.369 -0.479
C 1.095 -1.064 -0.926
H -3.889 0.950 -0.232
H -2.087 1.079 1.277
H -1.975 -0.267 0.136
H -0.644 1.154 -1.401
H -0.781 2.499 -0.288
H 0.436 1.222 1.459
H 1.403 1.439 -0.004
H 1.609 -0.763 2.274
H 2.329 -2.735 -1.054
H 0.271 -1.175 -1.626
H 1.883 -0.428 -1.377

Saddle point (Å), 153 kJ/mol above the start
O -2.992 1.775 -0.176
C -1.888 1.128 0.447
C -0.622 1.710 -0.134
C 0.624 1.060 0.445
N 0.677 -0.354 0.112
C 1.183 -1.187 0.984
N 1.698 -2.392 0.705
N 1.848 -2.465 -0.674
C 1.016 -1.816 -1.459
H -3.799 1.370 0.143
H -1.908 1.292 1.531
H -1.915 0.052 0.267
H -0.634 1.572 -1.216
H -0.602 2.785 0.060
H 0.648 1.191 1.534
H 1.509 1.568 0.051
H 1.254 -0.925 2.036
H 2.802 -2.615 -0.964
H -0.037 -1.903 -1.280
H 1.360 -1.559 -2.452

Product (Å), +95 kJ/mol from the start
O -3.178 1.276 0.229
C -1.893 0.799 0.616
C -0.863 1.777 0.101
C 0.549 1.400 0.525
N 0.941 0.128 -0.059
C 1.308 -0.782 0.773
N 1.706 -2.060 0.506
N 1.721 -2.429 -0.772
C 1.432 -1.843 -1.910
H -3.826 0.604 0.444
H -1.824 0.726 1.707
H -1.706 -0.192 0.197
H -0.920 1.815 -0.986
H -1.105 2.773 0.480
H 0.617 1.379 1.622
H 1.239 2.166 0.170
H 1.331 -0.594 1.849
H 2.033 -3.388 -0.841
H 1.098 -0.822 -1.902
H 1.561 -2.450 -2.791

Bond lengths, start to saddle to product (Å; atoms in order): N5–C9 1.46, 2.17, 2.75


C/C(N)=C(/C#N)P(CO)#[N+][O-] → C/C(N)=C(C#N)\P=N\O.C=O (loss of formaldehyde)

Start (Å)
C 0.687 1.193 0.977
C 1.140 0.575 -0.307
N 2.175 1.191 -0.905
C 0.585 -0.562 -0.856
C 1.177 -1.009 -2.072
N 1.710 -1.288 -3.066
P -0.686 -1.626 -0.183
C -2.320 -0.734 -0.191
O -2.458 0.362 0.688
N -0.255 -1.602 1.541
O -1.206 -1.568 2.312
H 0.869 2.266 0.959
H -0.374 1.028 1.130
H 1.242 0.759 1.807
H 2.576 0.821 -1.751
H 2.578 2.012 -0.499
H -3.084 -1.490 -0.007
H -2.453 -0.363 -1.207
H -2.505 -0.005 1.576

Saddle point (Å), 93 kJ/mol above the start
C 0.648 1.314 0.743
C 1.171 0.520 -0.413
N 2.230 1.053 -1.042
C 0.628 -0.677 -0.838
C 1.204 -1.273 -1.995
N 1.724 -1.692 -2.946
P -0.725 -1.510 -0.050
C -2.539 -0.398 -0.013
O -2.689 0.053 1.193
N -0.265 -1.397 1.538
O -1.263 -1.416 2.402
H 0.788 2.377 0.551
H -0.407 1.127 0.926
H 1.194 1.048 1.646
H 2.668 0.573 -1.812
H 2.597 1.939 -0.755
H -3.233 -1.161 -0.375
H -2.247 0.325 -0.783
H -2.087 -0.844 1.974

Product (Å), +24 kJ/mol from the start
C 1.836 1.377 0.887
C 2.037 0.502 -0.306
N 3.261 0.567 -0.865
C 1.070 -0.331 -0.831
C 1.446 -1.060 -1.996
N 1.818 -1.630 -2.939
P -0.616 -0.637 -0.313
C -4.868 -0.901 0.080
O -3.969 -1.523 0.596
N -0.579 -0.186 1.234
O -1.773 -0.269 1.929
H 2.590 2.163 0.905
H 0.843 1.814 0.883
H 1.906 0.786 1.798
H 3.492 0.005 -1.667
H 3.950 1.195 -0.502
H -5.777 -1.406 -0.271
H -4.813 0.189 -0.053
H -2.455 -0.695 1.378

Bond lengths, start to saddle to product (Å; atoms in order): P7–C8 1.86, 2.13, 4.28; O9–H19 0.96, 1.33, 1.89; O11–H19 2.16, 1.09, 0.98


C=C1O[C@@H](OC)[C@H](O)O1 → COC(C=O)OC(C)=O

Start (Å)
C -1.104 -2.134 1.297
C -0.822 -1.157 0.448
O -0.866 -1.259 -0.909
C -0.664 0.028 -1.466
O -1.858 0.630 -1.836
C 0.059 0.751 -0.337
O 1.416 0.546 -0.480
C 2.175 1.137 0.566
O -0.472 0.114 0.815
H -1.006 -1.959 2.355
H -1.430 -3.088 0.923
H -0.056 -0.073 -2.358
H -2.425 0.689 -1.063
H -0.189 1.811 -0.257
H 3.219 0.996 0.311
H 1.958 0.659 1.519
H 1.958 2.206 0.637

Saddle point (Å), 166 kJ/mol above the start
C -1.925 -1.557 0.855
C -0.630 -1.262 0.440
O -0.182 -1.606 -0.696
C -0.602 0.045 -1.328
O -1.872 0.148 -1.180
C 0.258 0.670 -0.234
O 1.579 0.629 -0.585
C 2.421 1.268 0.365
O -0.064 -0.123 0.939
H -2.258 -1.175 1.809
H -2.355 -2.478 0.493
H -0.184 -0.064 -2.324
H -2.150 -0.563 -0.186
H -0.077 1.679 0.016
H 3.429 1.219 -0.032
H 2.377 0.754 1.324
H 2.128 2.312 0.496

Product (Å), -57 kJ/mol from the start
C -1.490 -1.846 1.279
C -0.820 -1.139 0.143
O -0.522 -1.624 -0.915
C -0.521 0.672 -1.966
O -1.656 0.966 -2.231
C 0.058 0.926 -0.575
O 1.409 0.667 -0.620
C 2.107 1.136 0.523
O -0.608 0.167 0.441
H -1.011 -1.593 2.220
H -1.461 -2.915 1.105
H 0.191 0.273 -2.701
H -2.525 -1.513 1.330
H -0.149 1.959 -0.287
H 3.161 0.954 0.342
H 1.792 0.605 1.420
H 1.939 2.206 0.661

Bond lengths, start to saddle to product (Å; atoms in order): O3–C4 1.42, 1.82, 2.52; O5–H13 0.96, 1.25, 4.43; C1–H13 3.91, 1.46, 1.09